Isomers by computed energy, kcal/mol (gas phase, no zero-point energy; best shapes found; from a machine-learned potential, ±0.8 kcal/mol)

isomer,energy
C=C(/C=C/CC(C)=O)CC#N,0.0
CC1=C[C@H]2C[C@H](CC#N)[C@H]2O1,3.7
CC1=C[C@@H]2C[C@@](CC#N)(C2)O1,5.6
CC(=O)CC1C=C(CC#N)C1,9.4